Calculated reaction energies (electronic energies, gas phase; relative to separate molecules; ±0.8 kcal/mol)

COC(=O)OCS([CH3:1])=[O:2].[CH:3]#[N:4]>>COC(=O)OC[S+]([CH2-:1])[O:2][CH:3]=[NH:4]
broken C1-H5; formed O2-C3, H5-N4
ΔE = 16 kcal/mol

COC(=O)OCS([CH3:1])=[O:2].[CH:3]#[N:4]>>COC(=O)OC[S+]([CH2-:1])[O:2][N:4]=[CH2:3]
broken C1-H5; formed O2-N4, H5-C3
ΔE = 53 kcal/mol